Calculated reactions (gas phase, no zero-point energy; relative to separate molecules; ±0.8 kcal/mol)

# BC1=C(C)CC1.O=C1[SiH2]C1F

| product | barrier (kcal/mol) | kind |
|---|---|---|
| CC1=C(BC(F)[SiH2]C=O)CC1 | 13 |  |
| B[C@H]1CC[C@]1(C)OC1=[SiH][C@@H]1F | 41 | addition |